Calculated barriers (electronic energies, gas phase; relative to separate molecules; closed-shell steps only)

C[P:1]1[CH2:2][N:3]2C[CH:4]12 → C1[N:3]=[CH:4]1.C[P:1]=[CH2:2] (retro-[2+2] cycloaddition): broken P1–C4, C2–N3; barrier 234 ± 9 kJ/mol

* * *

CCC[CH:3]([O:2]C=[CH2:1])[OH:4] → C([CH3:1])=[O:2].CCC[CH:3]=[O:4] (loss of acetaldehyde): broken O2–C3, O4–H5; formed C1–H5; barrier 145 ± 1 kJ/mol

C=C[O:1][CH:2](CCC)[OH:3] → C=C[OH:1].CCC[CH:2]=[O:3] (fragmentation): broken O1–C2, O3–H4; formed O1–H4; barrier 201 ± 1 kJ/mol

C=CO[CH:1]([OH:2])[CH2:3]CC → C=CO[CH:1]=[O:2].CC[CH3:3] (fragmentation): broken C1–C3, O2–H4; formed C3–H4; barrier 369 ± 1 kJ/mol

C[CH2:3]CC(O)O[CH:2]=[CH2:1] → C[C@@H:3]1C[C@@H](O)O[C@H:2]1[CH3:1] (rearrangement): broken C3–H4; formed C1–H4, C2–C3; barrier 387 ± 2 kJ/mol

* * *

CC(=O)[C:2](CCCl)([S:1]C)[OH:3] → CC(=O)[C:2](CCCl)=[O:3].C[SH:1] (loss of methanethiol): broken S1–C2, O3–H4; formed S1–H4; barrier 206 ± 3 kJ/mol

CS[C:1](O)(C(C)=[O:4])[CH2:2][CH2:3]Cl → CS/[C:1](O)=C(\C)[OH:4].Cl[CH:3]=[CH2:2] (fragmentation): broken C1–C2, C3–H5; formed O4–H5; barrier 264 ± 3 kJ/mol

CSC(O)(C(C)=O)[CH2:1][CH2:2][Cl:3] → CSC(O)(C(C)=O)[CH:1]=[CH2:2].[ClH:3] (loss of hydrogen chloride): broken C1–H4, C2–Cl3; formed Cl3–H4; barrier 266 ± 3 kJ/mol

CSC(O)(CCCl)C([CH3:1])=[O:2] → CSC(O)(CCCl)C(=[CH2:1])[OH:2] ([1,3] hydrogen shift): broken C1–H3; formed O2–H3; barrier 301 ± 3 kJ/mol

CS[C:1](C(C)=O)([OH:2])[CH2:3]CCl → CS[C:1](C(C)=O)=[O:2].ClC[CH3:3] (fragmentation): broken C1–C3, O2–H4; formed C3–H4; barrier 379 ± 3 kJ/mol

* * *

CC(CF)=[C:1]=[O:2].FC1SC[NH:3]1 → C/C(CF)=[C:1](/[OH:2])[N:3]1CSC1F (addition): broken N3–H4; formed C1–N3, O2–H4; barrier 94 ± 3 kJ/mol

C1S[CH:4]([F:3])[NH:5]1.C[C:1](CF)=[C:2]=O → C1S[CH:4]=[N:5]1.C[CH:1](CF)[C:2](=O)[F:3] (exchange): broken F3–C4, N5–H6; formed C1–H6, C2–F3; barrier 100 ± 3 kJ/mol

* * *

Cl/C(=C/[OH:3])[CH2:2][NH2:1] → ClC(C=[O:3])=[CH2:2].[NH3:1] (loss of ammonia): broken N1–C2, O3–H4; formed N1–H4; barrier 119 ± 2 kJ/mol

NC/[C:1](Cl)=C\[OH:2] → NC[CH:1](Cl)C=[O:2] ([1,3] hydrogen shift): broken O2–H3; formed C1–H3; barrier 277 ± 2 kJ/mol

N[CH2:1]/[C:2](=C\O)[Cl:3] → N[CH:1]=[C:2]=CO.[ClH:3] (loss of hydrogen chloride): broken C1–H4, C2–Cl3; formed Cl3–H4; barrier 328 ± 2 kJ/mol

NC/C(Cl)=[CH:1]\[OH:2] → NCC(Cl)=[C:1]=[O:2].[H:3][H:4] (loss of hydrogen): broken C1–H3, O2–H4; formed H3–H4; barrier 404 ± 2 kJ/mol

* * *

O=C(Cl)C1(CF)CC[NH:2]C1=[CH2:1] → O=C(Cl)C1(CF)CC[N:2]=C1[CH3:1] ([1,3] hydrogen shift): broken N2–H3; formed C1–H3; barrier 274 ± 3 kJ/mol

FCC1([C:3](Cl)=[O:4])CC[NH:2]C1=[CH2:1] → FC[C@]12CC[N:2]=C1[CH2:1][C@@:3]2(Cl)[OH:4] (rearrangement): broken N2–H5; formed C1–C3, O4–H5; barrier 275 ± 3 kJ/mol

FCC1([C:3](Cl)=[O:4])CC[NH:2]C1=[CH2:1] → FC[C@]12CC[N:2]=C1[CH2:1][O:4][C@@H:3]2Cl (rearrangement): broken N2–H5; formed C1–O4, C3–H5; barrier 370 ± 9 kJ/mol

C=C1C(CF)(C(=O)Cl)[CH2:3][CH2:2][NH:1]1 → C=C(C(CF)(C(=O)Cl)[CH3:3])[N:1]=[CH2:2] (rearrangement): broken N1–H4, C2–C3; formed C3–H4; barrier 464 ± 3 kJ/mol